Loss of water, calculated reaction energy and barrier (electronic energies, gas phase; products apart; closed-shell steps only)

(reaction energy, barrier; kJ/mol)
CC(NS)C(O)O>>CC(C=O)NS.O  45 ± 2  186 ± 2
C/N=C1\C[C@H](O)P[C@H]1Br>>C/N=C1\CC=PC1Br.O  30 ± 3  215 ± 3
CC[C@](N)(O)[C@H](Cl)OC>>CCC(=N)C(Cl)OC.O  63 ± 3  253 ± 3
N/C(O)=C\C(=O)CC(F)F>>N=C=CC(=O)CC(F)F.O  146 ± 3  287 ± 3
N#CC(=O)OC1C=CN1O>>N#CC(=O)O[C@H]1[C@H]2[C]N12.O  180 ± 3  354 ± 3
CCCC(=O)/C=C\O>>C#CC(=O)CCC.O  179 ± 1  496 ± 1